Retro-[2+2] cycloaddition, calculated (electronic energies, gas phase; products apart; closed-shell steps only; ±0.03 eV)

reaction energy in eV
CN=C1OC(C=S)O1 → CN=C=O.O=CC=S: -0.49
N=C(N)C1CCS1 → C=C.N=C(N)C=S: 1.17
C=C(/C=C/O)N1COC1 → C=NC(=C)/C=C/O.C=O: 0.16
CC[C@@H]1O[C@@H](P(C)CS)S1 → CCC=O.CP(C=S)CS: 0.29
CC1(C)[C@@H](O)C[C@@H]1P → C=CP.CC(C)=CO: 0.90
CC(N)(F)N1CCC1=O → C=C=O.C=NC(C)(N)F: 1.60